Calculated reactions (gas phase, no zero-point energy; relative to the pair in contact; products in contact)

reactant: O=C(O)[CH2:1][S:2](=O)(=O)Cl.[Cl-:3]
product: O=C(O)[CH2:1][Cl:3].O=[S:2]([O-])Cl
bonds: broken C1–S2; formed C1–Cl3
reaction energy: -12.6 ± 0.6 kcal/mol
barrier: 14.3 ± 0.6 kcal/mol

reactant: O=S(=O)(Cl)[CH2:1][C:2](=O)O.[Cl-:3]
product: O=S([O-])(Cl)=[CH2:1].O=[C:2](O)[Cl:3]
bonds: broken C1–C2; formed C2–Cl3
reaction energy: 18.4 ± 0.6 kcal/mol
barrier: 33.5 ± 0.6 kcal/mol

reactant: O=S(=O)(Cl)[CH2:1][C:2](=O)[OH:3].[Cl-:4]
product: O=S(=O)(Cl)/[CH:1]=[C:2](\[O-])[Cl:4].[OH2:3]
bonds: broken C1–H5, C2–O3; formed C2–Cl4, O3–H5
reaction energy: 6.0 ± 0.6 kcal/mol
barrier: 54.8 ± 0.6 kcal/mol

---

reactant: O=[S:2](=O)(Cl)[CH2:1]c1ccc(C(F)(F)F)cc1.[Cl-:3]
product: FC(F)(F)c1ccc([CH2:1][Cl:3])cc1.O=[S:2]([O-])Cl
bonds: broken C1–S2; formed C1–Cl3
reaction energy: -12.3 ± 1.1 kcal/mol
barrier: 18.0 ± 1.1 kcal/mol

reactant: O=[S:2](=O)(Cl)[CH2:1]c1ccc(C(F)(F)F)cc1.[Cl-:3]
product: FC(F)(F)c1ccc([CH2-:1])cc1.O=[S:2](=O)(Cl)[Cl:3]
bonds: broken C1–S2; formed S2–Cl3
reaction energy: 42.7 ± 2.3 kcal/mol
barrier: 46.1 ± 2.3 kcal/mol

reactant: O=S(=O)(Cl)[CH2:1][c:2]1ccc(C(F)(F)F)cc1.[Cl-:3]
product: FC(F)(F)c1cc[c:2]([Cl:3])cc1.O=S([O-])(Cl)=[CH2:1]
bonds: broken C1–C2; formed C2–Cl3
reaction energy: 35.8 ± 1.1 kcal/mol
barrier: 64.1 ± 1.2 kcal/mol

---

reactant: O=[S:2](=O)(Cl)[CH2:1]B(O)O.[Cl-:3]
product: O=[S:2]([O-])Cl.OB(O)[CH2:1][Cl:3]
bonds: broken C1–S2; formed C1–Cl3
reaction energy: -4.8 ± 0.6 kcal/mol
barrier: 25.3 ± 0.6 kcal/mol